Loss of ethane: 6 computed examples (gas phase, electronic energies; closed-shell steps only; machine-learned potential)

(barrier; kJ/mol)
C=CCC(O)(CC)OC → C=CCC(=O)OC.CC: 339 ± 2
CCN1C=C(F)C1F → CC.FC1=C(F)N=C1: 344 ± 9
CCOC(C)C(O)(F)F → CC.CC(=O)C(O)(F)F: 356 ± 3
CBCC(C)=C=C(O)CC → CBCC(C)=C=C=O.CC: 390 ± 3
CC[C@]1(OC)N[C@@H](Cl)C=C1C → CC.COC1=NC(Cl)C=C1C: 402 ± 3
C/C=C(\N)C(C)(N)CC → C/C=C(\N)C(C)=N.CC: 429 ± 3